Isomers by computed energy, kcal/mol (electronic energies, gas phase; best shapes found; ±0.5 kcal/mol)

CC1C=NC(=O)O1 < C/C(O)=C/N=C=O < CC(=O)/C=N\C=O < C=C(O)/C=N\C=O < CC(=O)C1NC1=O ≈ CC1(O)C=NC1=O < C=C(O)C1N=C1O
0, 6, 21, 26, 33, 33, 53